[1,5] shift of a group: 6 computed examples (electronic energies, gas phase; closed-shell steps only)

(barrier, reaction energy; kJ/mol)
[O-]/C=C\C1CO1 → [O-]C1C=COC1: 123 ± 1, 12 ± 1
C=C/N=C(\CO)SSC → C=C(/N=C\CO)SSC: 235 ± 3, 17 ± 3
C=C/C(=C(\O)C=O)C(S)C=S → C=CC(=C/C=S)/C(O)=C\OS: 245 ± 9, 126 ± 3
C=C1C=NC/C1=C/CC → C=CC1=C(CC)C=NC1: 284 ± 3, -25 ± 3
CC/N=C(/Br)C(O)=S → C=N/C(Br)=C(/O)SC: 293 ± 2, 65 ± 2
COC/C=C\[O-] → CO/C=C\C[O-]: 330 ± 1, 119 ± 1